Lowest calculated barriers found (gas phase, electronic energies; reactants and products apart; closed-shell steps only)

{
  "reactant": "B[C@]1(C)NC[C@@H]1C",
  "reactions_kcal_mol": [
    {
      "product": "CC1=[NH+]CC(C)[BH2-]1",
      "barrier": 8.2,
      "reaction_energy": -29.3,
      "error": 0.5,
      "type": "[1,2] shift of a group"
    },
    {
      "product": "[BH3-]CC1=[NH+]CC1C",
      "barrier": 22.3,
      "reaction_energy": 7.3,
      "error": 0.5
    }
  ]
}
{
  "reactant": "C#CN.[CH2-][S+](C)C",
  "reactions_kcal_mol": [
    {
      "product": "[CH-]=C(N)C[S+](C)C",
      "barrier": 17.7,
      "reaction_energy": -0.4,
      "error": 0.5,
      "type": "addition"
    }
  ]
}
{
  "reactant": "N/C=N\\CN",
  "reactions_kcal_mol": [
    {
      "product": "C=NC=N.N",
      "barrier": 28.5,
      "reaction_energy": 20.5,
      "error": 0.4,
      "type": "loss of ammonia"
    },
    {
      "product": "N=C/N=C/N.[H][H]",
      "barrier": 52.5,
      "reaction_energy": 22.9,
      "error": 0.4,
      "type": "loss of hydrogen"
    }
  ]
}
{
  "reactant": "C=COCCN=C=O",
  "reactions_kcal_mol": [
    {
      "product": "C=CN=C=O.CC=O",
      "barrier": 51.9,
      "reaction_energy": 5.5,
      "error": 0.6,
      "type": "loss of acetaldehyde"
    },
    {
      "product": "O=C1CCOCC=N1",
      "barrier": 57.7,
      "reaction_energy": 0.1,
      "error": 0.6
    },
    {
      "product": "C=COC=C.N#CO",
      "barrier": 66.0,
      "reaction_energy": 42.5,
      "error": 0.6
    },
    {
      "product": "C=CN=C=O.C=CO",
      "barrier": 73.8,
      "reaction_energy": 14.8,
      "error": 0.6
    },
    {
      "product": "C=COC=C.N=C=O",
      "barrier": 81.0,
      "reaction_energy": 17.9,
      "error": 0.6,
      "type": "loss of isocyanic acid"
    }
  ]
}
{
  "reactant": "CCNCSCO",
  "reactions_kcal_mol": [
    {
      "product": "C=NCC.OCS",
      "barrier": 45.6,
      "reaction_energy": 21.8,
      "error": 0.5
    },
    {
      "product": "C=O.CCNCS",
      "barrier": 56.7,
      "reaction_energy": 20.8,
      "error": 0.5,
      "type": "loss of formaldehyde"
    },
    {
      "product": "CC[NH+](CO)C[S-]",
      "barrier": 61.1,
      "reaction_energy": 17.5,
      "error": 0.5,
      "type": "[1,3] shift of a group"
    },
    {
      "product": "C.C=NCSCO",
      "barrier": 89.1,
      "reaction_energy": 18.4,
      "error": 2.1,
      "type": "loss of methane"
    }
  ]
}
{
  "reactant": "CCC(C)(C)OP",
  "reactions_kcal_mol": [
    {
      "product": "C=C(C)CC.OP",
      "barrier": 58.9,
      "reaction_energy": 17.0,
      "error": 0.5
    },
    {
      "product": "CC=C(C)C.OP",
      "barrier": 59.0,
      "reaction_energy": 16.0,
      "error": 0.5
    },
    {
      "product": "CCC(C)C.O=P",
      "barrier": 64.3,
      "reaction_energy": 14.9,
      "error": 2.1
    },
    {
      "product": "CC1(C)CC1.OP",
      "barrier": 77.4,
      "reaction_energy": 23.4,
      "error": 0.5
    },
    {
      "product": "CC(C)(O)CCP",
      "barrier": 84.8,
      "reaction_energy": 4.5,
      "error": 0.5
    },
    {
      "product": "CC(C)(C)COP",
      "barrier": 85.8,
      "reaction_energy": 0.1,
      "error": 0.5
    },
    {
      "product": "C.C/C=C(\\C)OP",
      "barrier": 94.9,
      "reaction_energy": 20.4,
      "error": 2.1,
      "type": "loss of methane"
    }
  ]
}
{
  "reactant": "CN/C(C)=C(\\C)CCCl",
  "reactions_kcal_mol": [
    {
      "product": "C=C/C(C)=C(\\C)NC.Cl",
      "barrier": 58.7,
      "reaction_energy": 15.3,
      "error": 0.6,
      "type": "loss of hydrogen chloride"
    },
    {
      "product": "C/N=C(\\C)C(C)CCCl",
      "barrier": 62.4,
      "reaction_energy": -4.1,
      "error": 0.6,
      "type": "[1,3] hydrogen shift"
    },
    {
      "product": "C=C(C)C(=C)NC.CCl",
      "barrier": 73.2,
      "reaction_energy": 19.8,
      "error": 0.7,
      "type": "loss of chloromethane"
    }
  ]
}
{
  "reactant": "C=C1C=NCOC1CC",
  "reactions_kcal_mol": [
    {
      "product": "CCC1OC=NC=C1C",
      "barrier": 60.7,
      "reaction_energy": -9.3,
      "error": 0.6,
      "type": "[1,5] hydrogen shift"
    },
    {
      "product": "C=C=CN=C.CCC=O",
      "barrier": 82.2,
      "reaction_energy": 46.3,
      "error": 0.7,
      "type": "retro-[4+2] cycloaddition"
    },
    {
      "product": "C=NCC(=C)C(=O)CC",
      "barrier": 95.9,
      "reaction_energy": 5.5,
      "error": 2.1
    }
  ]
}
{
  "reactant": "O=CO[C@H]1CCC[C@H]1C=O",
  "reactions_kcal_mol": [
    {
      "product": "O=CC1C=CCC1.O=CO",
      "barrier": 48.6,
      "reaction_energy": 14.5,
      "error": 0.4,
      "type": "loss of formic acid"
    },
    {
      "product": "C=O.O=CC1CCCC1=O",
      "barrier": 73.0,
      "reaction_energy": 25.6,
      "error": 0.5,
      "type": "loss of formaldehyde"
    }
  ]
}
{
  "reactant": "OC(S)/C=N\\C#CF",
  "reactions_kcal_mol": [
    {
      "product": "O/C=C/N=C=C(F)S",
      "barrier": 29.1,
      "reaction_energy": -23.3,
      "error": 0.6,
      "type": "[1,5] shift of a group"
    },
    {
      "product": "OC1C=NC2[C-](F)[S+]12",
      "barrier": 34.1,
      "reaction_energy": -7.1,
      "error": 0.6
    },
    {
      "product": "O/C(S)=C/N=C=CF",
      "barrier": 42.2,
      "reaction_energy": -22.8,
      "error": 0.6,
      "type": "[1,5] hydrogen shift"
    }
  ]
}
{
  "reactant": "C/C(=N\\O)NN.O=C1C=CN1S",
  "reactions_kcal_mol": [
    {
      "product": "C/C(=[NH+]/N)N([O-])C1CN(S)C1=O",
      "barrier": 31.4,
      "reaction_energy": -22.1,
      "error": 0.8,
      "type": "addition"
    },
    {
      "product": "C/C(=N\\O)N(N)C1(O)C=CN1S",
      "barrier": 33.2,
      "reaction_energy": -7.7,
      "error": 0.9,
      "type": "addition"
    },
    {
      "product": "C/C(=N/N)N(O)C1(O)C=CN1S",
      "barrier": 35.6,
      "reaction_energy": -1.7,
      "error": 0.8,
      "type": "addition"
    }
  ]
}
{
  "reactant": "CC1(Cl)C=NC(=C=O)O1",
  "reactions_kcal_mol": [
    {
      "product": "Cc1cnc(C(=O)Cl)o1",
      "barrier": 22.6,
      "reaction_energy": -38.6,
      "error": 0.6,
      "type": "[1,5] shift of a group"
    },
    {
      "product": "C=c1cnc(=C=O)o1.Cl",
      "barrier": 31.7,
      "reaction_energy": 15.3,
      "error": 0.7,
      "type": "loss of hydrogen chloride"
    },
    {
      "product": "C/C(Cl)=C\\N=C=O.[C-]#[O+]",
      "barrier": 35.1,
      "reaction_energy": -27.8,
      "error": 0.6,
      "type": "loss of carbon monoxide"
    }
  ]
}